Computed reactions, easiest found (electronic energies, gas phase; products apart)

C=C1NCC1=C=NC

| product | reaction energy (kJ/mol) | barrier (kJ/mol) | kind |
|---|---|---|---|
| C=C1NCC1(C)C#N | -142 ± 2 | 201 ± 9 | [1,3] shift of a group |
| CC1=C(C2=NC2)CN1 | 14 ± 2 | 271 ± 2 |  |
| CN=C=C1CN=C1C | -31 ± 2 | 320 ± 3 |  |
| C=CNCC#CN=C | 31 ± 2 | 340 ± 3 |  |
| C=C1[N-]CC1C#[N+]C | 179 ± 9 | 356 ± 3 | hydrogen shift |

---

C#C[C@@H]1[C@@H](O)ON1C

| product | reaction energy (kJ/mol) | barrier (kJ/mol) | kind |
|---|---|---|---|
| C=C=CC(O)ON=C | -65 ± 2 | 161 ± 2 |  |
| C#C/C=N/C.O=CO | -179 ± 2 | 166 ± 9 | retro-[2+2] cycloaddition |
| C#CC(C=O)N(C)O | -34 ± 2 | 176 ± 2 |  |
| C=C=CN(C)OC=O | -83 ± 2 | 261 ± 2 |  |